Calculated barriers (gas phase, no zero-point energy; closed-shell steps only)

C=NC(F)C1=CCN1
1. C=CC(=N)C(F)N=C; activation energy 30.7 ± 0.6 kcal/mol
2. C1=NCC2CN=C12.F; activation energy 41.8 ± 0.6 kcal/mol
3. CN1[C@H](F)[C@@]12C=CN2; activation energy 59.7 ± 0.6 kcal/mol
4. C=[NH+]C(F)C1=CC[N-]1; activation energy 60.8 ± 2.1 kcal/mol

CCO/C(=C/Cl)C(=S)ON
1. C=C.NOC(=S)C(=O)CCl; activation energy 45.3 ± 0.7 kcal/mol
2. CCOC(=C=S)CCl.N=O; activation energy 65.8 ± 0.7 kcal/mol

CC/C(Br)=C(\C)C(C)C
1. Br.CC=C=C(C)C(C)C; activation energy 61.4 ± 0.7 kcal/mol
2. C.C=C(Br)C(=C)C(C)C; activation energy 84.8 ± 2.1 kcal/mol

NOCC1=C(Br)P1
1. C=C=C(Br)P[NH2+][O-]; activation energy 40.9 ± 0.5 kcal/mol
2. C=C=C(Br)PON; activation energy 43.0 ± 0.5 kcal/mol
3. C=C1PC1Br.N=O; activation energy 44.7 ± 0.6 kcal/mol
4. NOCC1P=C1Br; activation energy 70.3 ± 2.1 kcal/mol